Calculated reactions (gas phase, electronic energies; relative to separate molecules; from a machine-learned potential, ±0.5 kcal/mol)

From N=CCC(F)Br.OC(=S)N1CO1

| product | barrier (kcal/mol) | kind |
|---|---|---|
| N[C@H](C[C@H](F)Br)SC(=O)N1CO1 | -0.5 | addition |
| C1NO1.N=CCC(F)Br.O=C=S | 11.6 |  |

* * *

From C=C(Cl)P1[C@H]2C[C@H]21

| product | barrier (kcal/mol) | kind |
|---|---|---|
| C=C/C=P/C(=C)Cl | 40.0 |  |
| C=C/C=P\C(=C)Cl | 45.5 |  |
| C/C(Cl)=P\C1C=C1 | 52.1 |  |
| C=C(Cl)PC1=CC1 | 62.2 |  |
| C=C1[C@H]2C[C@H]2P1Cl | 62.4 |  |
| C/C(Cl)=P\C1=CC1 | 66.4 |  |
| C=C(Cl)PC1C=C1 | 72.2 |  |

* * *

From NOC(=O)Cl.S=c1cnoo1

| product | barrier (kcal/mol) | kind |
|---|---|---|
| O=C(Cl)ONC1(S)C=NOO1 | 30.7 | addition |